Ring closure (ring of 4), calculated barrier and reaction energy (gas phase, no zero-point energy; ±3 kJ/mol)

(barrier, reaction energy; kJ/mol)
O=C=C(F)C(=S)CO>>O=C1SC(CO)=C1F  8  -27
N/C(=N/C[SiH3])C(=C=O)N=O>>NC1=C(N=O)C(=O)N1C[SiH3]  84  -20
N/C(=C/O)C(Br)=C=S>>NC1=C(Br)C(=S)C1O  89  -66
CCC/C(C)=C/C(N)=C=O>>CCCC1(C)C=C(N)C1=O  107  -46
C=C1CCN[SiH2]C1=C=O>>O=C1CC2=C1[SiH2]NCC2  135  22
C=C(O)C=C=C(C)CN>>C/C(CN)=C1/C=C(O)C1  160  -10
C=C(CCl)C(=C)C(C)C>>CC(C)C1=C(CCl)CC1  170  13
C=N/C(C(C)=O)=C(/O)Cl>>CC(=O)C1=NCC1(O)Cl  192  43
NC/C=C(F)/C=C/[SiH3]>>NC[C@@H]1C(F)=C[C@H]1[SiH3]  194  49
C=NC/C(C(=C)C)=C(/S)CC>>C=NCC1=C(C)CC1(S)CC  201  11